Isomers, calculated energies in kJ/mol (electronic energies, gas phase; best shapes found)

CP(C)c1ccc(P(C)C)[nH]1  0
CP(C)C1=NC(P(C)C)C=C1  66 ± 3
CP(C)C=C=CC(=N)P(C)C  189 ± 3

---

COC#CC#CC(C)F  0
CC(F)C=C=C=C1CO1  6 ± 3
COC=C=C=C1CC1F  38 ± 3

---

CC/C(Cl)=C(/C)C=O  0
C/C=C(Cl)/C(C)=C/O  29 ± 2
C=C/C(Cl)=C(/C)CO  59 ± 2
CC1=C(Cl)[C@H](C)[C@H]1O  61 ± 2
CC=C=C(C)C(O)Cl  88 ± 2

---

Cc1ccc(B(O)O)[nH]1  0
CC1=NC(B(O)O)C=C1  66 ± 3
CC1C=CC(B(O)O)=N1  79 ± 3
C=C1C=CC(B(O)O)N1  115 ± 3
CC1=CCC(B([O-])O)=[NH+]1  171 ± 3

---

CC(C)c1ccc[nH]1  0
CC(C)C1=NCC=C1  50 ± 2
CC(C)C1C=CC=N1  64 ± 2
C[C@H]1C[C@]12C=CCN2  151 ± 2

---

CC[Si](C)(O)CNC  0
CC[Si](C)(CN)OC  34 ± 2
CC[Si](C)(N)COC  81 ± 2
C[CH-][Si](C)([NH2+]C)OC  182 ± 2

---

CC(C)=COC/C(C)=N\S  0
CC1(C)COCC1(C)N=S  22 ± 9
C=[O+]CC(C)(C)/C(C)=N\[S-]  177 ± 9

---

C=Cc1ccc[nH]1  0
C/C=C1/C=CC=N1  39 ± 2
C=CC1=NCC=C1  58 ± 2
C=CC1C=CC=N1  86 ± 2
C=C=C1C=CCN1  162 ± 2
C1=CC2(C=C2)NC1  259 ± 2

---

N#CC1CCN1C=O  0
N=C(C=O)C1CC=N1  94 ± 2
N=C1C(=O)N2CCC12  98 ± 2

---

CN1CCC(=S)NC1  0
CN1CCC(S)=NC1  34 ± 2
CN(C=N)CCC=S  76 ± 2
CN1CC=C([S-])[NH2+]C1  135 ± 2
C[NH+]1CCC([S-])=NC1  152 ± 2
C[NH+]1CC=C([S-])NC1  173 ± 2